Addition, calculated barrier (electronic energies, gas phase; relative to separate molecules; closed-shell steps only; machine-learned potential)

barrier in kJ/mol
- CN/C(O)=C\O.S=C=CN1CO1 → CNC(=O)C(O)S/C=C\N1CO1: 17 ± 4
- C=C1C[Si]1(F)P.FCCC1=CN1 → C[C@]1([C@H]2N=C2CCF)C[Si@]1(F)P: 31 ± 4
- CN(C)C1=CC(=O)C=CC1=O.[CH2-][S+](C)C → CN(C)C1=CC([O-])(C[S+](C)C)C=CC1=O: 48 ± 4
- BOCC=N.C1=NSCS1 → N=CCOBN1CSCS1: 92 ± 3
- CCC1=C[SiH2]1.S/C=N\C1=CS1 → CCC1(N(C=S)C2=CS2)C[SiH2]1: 123 ± 3
- Cc1csc(S)c1.S=CN1CSS1 → C=C1C=C(S)S[C@H]1[C@@H](S)N1CSS1: 145 ± 4
- Cc1n[nH]cc1Cl.OCOC#CCl → Cc1nn(/C(=C/Cl)OCO)cc1Cl: 179 ± 4
- ClC1=CC=C=N1.N=NC(S)CO → OCC(S)NNC1=NC(Cl)=C=C1: 190 ± 9
- C=C(C)C=C=N.NC=C=C1CC1 → C/C(=C/C=N)CC1CC1=C=CN: 248 ± 4
- COSC(O)P.N=C=CCCO → N/C(=C/CCO)COSC(O)P: 328 ± 4